Calculated reactions and barriers (gas phase, electronic energies; products apart; closed-shell steps only; from a machine-learned potential)

C=C(N)/C(N=[CH2:1])=N/[PH2:2] → C=C(N)/C(N=[PH:2])=N/[CH3:1] ([1,5] hydrogen shift): broken P2-H3; formed C1-H3; barrier 21.2 ± 0.6 kcal/mol, energy change 3.5 ± 0.6 kcal/mol

C=N/C(=N\[PH2:1])C(N)=[CH2:2] → C=N/C(N=[PH:1])=C(/N)[CH3:2] ([1,5] hydrogen shift): broken P1-H3; formed C2-H3; barrier 64.9 ± 0.6 kcal/mol, energy change 0.1 ± 0.6 kcal/mol

---

N[CH2:3][C:1](CC(F)F)=[S:2] → N[C@H:3]1[C@@H:1](CC(F)F)[S:2]1 (rearrangement): broken C3-H4; formed C1-H4, S2-C3; barrier 44.6 ± 0.6 kcal/mol, energy change -3.9 ± 0.6 kcal/mol

N[CH2:2]C(CC(F)F)=[S:1] → N/[CH:2]=C(\CC(F)F)[SH:1] ([1,3] hydrogen shift): broken C2-H3; formed S1-H3; barrier 52.2 ± 0.6 kcal/mol, energy change -4.2 ± 0.6 kcal/mol

NCC([CH2:1]C(F)F)=[S:2] → NC/C(=[CH:1]\C(F)F)[SH:2] ([1,3] hydrogen shift): broken C1-H3; formed S2-H3; barrier 58.0 ± 0.6 kcal/mol, energy change 3.9 ± 0.6 kcal/mol

NCC(=S)[CH2:1][CH:2](F)[F:3] → NCC(=S)/[CH:1]=[CH:2]/F.[FH:3] (loss of hydrogen fluoride): broken C1-H4, C2-F3; formed F3-H4; barrier 70.5 ± 0.6 kcal/mol, energy change 18.4 ± 0.6 kcal/mol

NC[C:1](=S)[CH2:2][CH:3](F)[F:4] → NC[C:1](=S)[CH:3](F)[CH2:2][F:4] (rearrangement): broken C1-C2, C3-F4; formed C1-C3, C2-F4; barrier 101.9 ± 0.6 kcal/mol, energy change 10.4 ± 0.6 kcal/mol

---

CO[C:2](C(=S)[CH2:1]C(C)=[O:4])=[O:3] → CO[C:2]1([OH:3])C(=S)[CH:1]=C(C)[O:4]1 (rearrangement): broken C1-H5; formed C2-O4, O3-H5; barrier 40.5 ± 0.7 kcal/mol, energy change 4.9 ± 0.7 kcal/mol

CO[C:1](C(=S)CC([CH3:3])=[O:4])=[O:2] → CO[C:1]1([OH:2])C(=S)CC(=[CH2:3])[O:4]1 (rearrangement): broken C3-H5; formed C1-O4, O2-H5; barrier 52.9 ± 0.7 kcal/mol, energy change 18.1 ± 0.7 kcal/mol

COC(=O)C([CH2:1]C(C)=O)=[S:2] → COC(=O)/C(=[CH:1]\C(C)=O)[SH:2] ([1,3] hydrogen shift): broken C1-H3; formed S2-H3; barrier 56.1 ± 0.7 kcal/mol, energy change 0.7 ± 0.7 kcal/mol

COC(=O)C(=S)[CH2:1]C(C)=[O:2] → COC(=O)C(=S)/[CH:1]=C(\C)[OH:2] ([1,3] hydrogen shift): broken C1-H3; formed O2-H3; barrier 56.1 ± 0.7 kcal/mol, energy change 4.7 ± 0.7 kcal/mol

CC(=O)CC(=[S:1])[C:2](=O)[O:3][CH3:4] → CC(=O)CC([SH:1])=[C:2]=O.[O:3]=[CH2:4] (loss of formaldehyde): broken C2-O3, C4-H5; formed S1-H5; barrier 57.6 ± 0.7 kcal/mol, energy change 34.0 ± 0.7 kcal/mol

COC(=O)[C:1]([CH2:2]C(C)=[O:4])=[S:3] → COC(=O)[C:1]1([SH:3])[CH:2]=C(C)[O:4]1 (rearrangement): broken C2-H5; formed C1-O4, S3-H5; barrier 65.8 ± 0.7 kcal/mol, energy change 27.1 ± 0.7 kcal/mol

---

Fc1ccc(C(=S)C[NH2:2])[cH:1]c1 → FC1=C[CH:1]2C(=C([S-])C[NH2+:2]2)C=C1 (ring closure (ring of 5)): formed C1-N2; barrier 40.7 ± 0.8 kcal/mol, energy change 38.7 ± 0.8 kcal/mol

---

OB(O)[CH2:1]C(Oc1cccc[cH:3]1)=[S:2] → O[B-](O)=[CH:1]C(Oc1cccc[cH:3]1)=[SH+:2] (rearrangement): broken C1-H4, C3-H5; formed S2-H5, C3-H4; barrier 57.6 ± 0.9 kcal/mol, energy change 6.1 ± 0.9 kcal/mol

OB(O)[CH2:2][C:1](=S)[O:3]c1cccc[cH:4]1 → C1=CC(=[O:3])[CH2:4]C=C1.O[B-](O)=[CH:2][C:1]#[S+] (fragmentation): broken C1-O3, C2-H5; formed C4-H5; barrier 65.7 ± 0.9 kcal/mol, energy change 36.9 ± 0.9 kcal/mol

---

OC/C(=C1/[CH2:2][S:3]1)[CH3:1] → OCC(C([CH3:2])=[S:3])=[CH2:1] (rearrangement): broken C1-H4, C2-S3; formed C2-H4; barrier 56.3 ± 2.1 kcal/mol, energy change -10.6 ± 0.5 kcal/mol

C/C(CO)=[C:1]1\[CH2:2][S:3]1 → CC(CO)=[C:1]=[CH:2][SH:3] (rearrangement): broken C1-S3, C2-H4; formed S3-H4; barrier 65.0 ± 2.1 kcal/mol, energy change 8.2 ± 0.5 kcal/mol

C/[C:1](C[OH:2])=[C:3]1\CS1 → C[C@@:1]1([C@H:3]2CS2)C[O:2]1 (rearrangement): broken O2-H4; formed C1-O2, C3-H4; barrier 71.1 ± 0.5 kcal/mol, energy change 2.2 ± 0.5 kcal/mol

C/C([CH2:1]O)=[C:2]1\C[S:3]1 → CC1=[C:2](C[SH:3])[CH:1]1O (rearrangement): broken C1-H4, C2-S3; formed C1-C2, S3-H4; barrier 77.6 ± 2.1 kcal/mol, energy change 20.3 ± 0.5 kcal/mol